Computed reactions, easiest found (gas phase, no zero-point energy; relative to separate molecules)

Reactions of BrC1=NCC1.BrCC1CPO1

| product | reaction energy (kcal/mol) | barrier (kcal/mol) |
|---|---|---|
| BrCC1C[PH]2(O1)N1CCC12Br | 3.5 ± 0.8 | 17.2 ± 0.8 |
| BrC[C@H]1CP(N2CC[C@H]2Br)O1 | -37.7 ± 0.8 | 26.4 ± 0.8 |

* * *

Reactions of CCC1=CNCC=C1C

| product | reaction energy (kcal/mol) | barrier (kcal/mol) |
|---|---|---|
| CCC1=C(C)CCN=C1 | -3.0 ± 0.6 | 47.1 ± 0.6 |
| C=C/C(C)=C(\C=N)CC | 11.7 ± 0.6 | 52.6 ± 0.6 |
| CCC1=C(C)C=CNC1 | -0.5 ± 0.6 | 53.4 ± 0.6 |

* * *

Reactions of O=CC1(C=O)CS1

| product | reaction energy (kcal/mol) | barrier (kcal/mol) |
|---|---|---|
| C=[S+]/C(C=O)=C\[O-] | 20.0 ± 0.6 | 45.4 ± 0.5 |
| O=C=C(C=O)CS | -3.6 ± 0.5 | 49.0 ± 2.1 |
| O=CC(C=O)=CS | -4.9 ± 0.5 | 49.6 ± 2.1 |
| O=CC(C=O)C=S | 7.4 ± 0.5 | 53.6 ± 0.6 |
| O=CO/C=C1\CS1 | 10.4 ± 0.5 | 55.3 ± 0.5 |
| C=C(C=O)SC=O | -2.1 ± 0.5 | 57.8 ± 2.1 |
| O=C/C(C=S)=C/O | -7.1 ± 0.5 | 58.8 ± 2.1 |